Isomers by computed energy, kcal/mol (gas phase, electronic energies; best shapes found; from a machine-learned potential, ±0.6 kcal/mol)

isomer,energy
CCC1(N)CCCN1C,0
C=CCC(N)(CC)NC,14
CC[C@]1(N)C[C@H](C)N1C,14